Easiest reactions found, calculated (electronic energies, gas phase; products in contact; closed-shell steps only; machine-learned potential)

C=CC(C=[OH+])CO

| product | barrier (kJ/mol) | reaction energy (kJ/mol) |
|---|---|---|
| [CH2+]/C=C/C(O)CO | 67 ± 1 | 55 ± 1 |
| C[CH+]C(C=O)CO | 71 ± 1 | 57 ± 1 |
| C=CC(=C)C=[OH+].O | 126 ± 1 | -7 ± 1 |

CCC1=C(C)SCC1C

| product | barrier (kJ/mol) | reaction energy (kJ/mol) |
|---|---|---|
| CC[C@H]1C(C)=[S+][CH-][C@@H]1C | 278 ± 3 | 168 ± 3 |
| CCC(C(C)=S)=C(C)C | 314 ± 3 | 73 ± 3 |
| C=C(C)C(CC)C(C)=S | 350 ± 3 | 74 ± 3 |
| CC/C=C(/CC)C(C)=S | 377 ± 3 | 78 ± 3 |
| C=C=C(CC)C(C)CS | 382 ± 9 | 147 ± 3 |